Calculated relative energies of isomers, kcal/mol (gas phase, electronic energies; best shapes found; from a machine-learned potential, ±0.5 kcal/mol)

| isomer | energy |
|---|---|
| OCC1CCCN1 | 0.0 |
| NCCCCC=O | 1.9 |
| NCCC/C=C/O | 10.9 |
| NC[C@@H]1C[C@H]1CO | 19.7 |

---

| isomer | energy |
|---|---|
| COC(C)(CN)/C(C)=C/C=N | 0.0 |
| COC(C)(CN)C(C)=C=CN | 14.5 |
| C=C(/[C-]=C\[NH3+])C(C)(CN)OC | 69.4 |